Loss of ethylene, calculated reaction energy and barrier (gas phase, no zero-point energy; products apart; closed-shell steps only; machine-learned potential, ±0.6 kcal/mol)

reaction energy, barrier in kcal/mol
CCOC#CC(=N)O → C=C.N=C(O)C=C=O: -15, 36
C=C([C@H](C)S)[C@H](C)CC → C/C=C(/C)C(C)S.C=C: 24, 58
C#CC(CC)(CBN)N=C → C=C.C=C=C(CBN)N=C: 23, 59
CCOC[SiH](/C=N\C)OC → C/N=C\[SiH](CO)OC.C=C: 20, 71
C#CN(C)CC → C#CNC.C=C: 23, 77
C=C(C(CC)CC)C(C)(C)O → C=C.C=C(CCC)C(C)(C)O: 25, 112